Calculated reactions, lowest barriers found (electronic energies, gas phase; products in contact; from a machine-learned potential)

reaction, reaction energy, barrier (kcal/mol)
C=C(CC[O-])COC >> C=C([CH-]OC)CCO  4.1 ± 0.3  12.6 ± 0.3
C=C(CC[O-])COC >> [CH-]=C(CCO)COC  13.3 ± 0.3  15.1 ± 0.3
C=C(CC[O-])COC >> COC[C-]1CCOC1  16.0 ± 0.3  19.1 ± 0.3
C=C(CC[O-])COC >> C=C([CH-]CO)COC  4.8 ± 0.3  32.2 ± 0.4
C=C(CC[O-])COC >> C=C.C=C([O-])COC  -1.7 ± 0.3  46.6 ± 0.4
C=C(CC[O-])COC >> C=C(C)CC[O-].C=O  5.7 ± 0.3  49.1 ± 0.4
C=C(CC[O-])COC >> C=C(C[CH-]O)COC  36.2 ± 0.3  61.0 ± 0.3
C=C(CC([O-])c1ccc(F)cc1)C(=O)O >> [O-]/C(O)=C1\COC(c2ccc(F)cc2)C1  -6.7 ± 1.1  12.2 ± 1.1
C=C(CC([O-])c1ccc(F)cc1)C(=O)O >> [CH-]=C(CC(O)c1ccc(F)cc1)C(=O)O  13.0 ± 1.1  13.6 ± 1.1
C=C(CC([O-])c1ccc(F)cc1)C(=O)O >> C=C(CC(O)c1[c-]cc(F)cc1)C(=O)O  16.5 ± 1.1  18.4 ± 1.1
C=C(CC([O-])c1ccc(F)cc1)C(=O)O >> [CH2-]/C(=C\C(O)c1ccc(F)cc1)C(=O)O  10.2 ± 1.1  37.1 ± 1.1
C=C(CC([O-])c1ccc(F)cc1)C(=O)O >> C=C(C[C-](O)c1ccc(F)cc1)C(=O)O  13.6 ± 1.1  52.3 ± 1.1
C=C(CC([O-])c1ccc(F)cc1)C(=O)O >> C=C(CC1OC2(F)C=C[C-]1C=C2)C(=O)O  61.8 ± 1.1  79.7 ± 1.1